Calculated reaction energies (electronic energies, gas phase; relative to separate molecules; closed-shell steps only; machine-learned potential, ±0.03 eV)

C1[CH:3]=[C:4]1N1OO1.CC1=[CH:1]CN[NH:2]1>>CC1=[N:2]NC[CH:1]1[C:4]1(N2OO2)C[CH2:3]1
broken N2–H5; formed C1–C4, H5–C3
ΔE = -3.20 eV


CNN(C)[CH:1]=[O:2].O=C(F)C=[NH:3]>>CNN(C)[CH:1]([OH:2])/[N:3]=C/C(=O)F
broken N3–H4; formed C1–N3, O2–H4
ΔE = +0.01 eV

CN(C=O)[NH:1]C.O=C(F)[CH:3]=[NH:2]>>CN(C=O)[N:1](C)[CH:3](C(=O)F)[NH2:2]
broken N1–H4; formed N1–C3, H4–N2
ΔE = -0.78 eV